Calculated reactions, lowest barriers found (gas phase, no zero-point energy; relative to separate molecules; products apart, ions in contact; from a machine-learned potential)

From C1N=NSCN1.C=C(CC)SO
- CCC(C)(SO)N1N=CNCS1: barrier 35.5 ± 0.9 kcal/mol; ΔE -28.0 ± 0.8 kcal/mol  (addition)


From C[C@@]1(N)CCO[C@@H]1O
- CC(N)(C=O)CCO: barrier 43.2 ± 0.6 kcal/mol; ΔE 5.5 ± 0.6 kcal/mol
- CC1=CCOC1O.N: barrier 69.5 ± 0.6 kcal/mol; ΔE 16.0 ± 0.6 kcal/mol  (loss of ammonia)
- C=C1CCOC1O.N: barrier 73.2 ± 0.6 kcal/mol; ΔE 19.9 ± 0.6 kcal/mol  (loss of ammonia)
- CC1OCCC1=N.O: barrier 77.8 ± 0.6 kcal/mol; ΔE 13.7 ± 0.6 kcal/mol  (loss of water)
- CCC(C)(N)C(=O)O: barrier 82.5 ± 2.1 kcal/mol; ΔE -19.1 ± 0.6 kcal/mol
- C=CC(C)(N)C(O)O: barrier 83.6 ± 0.6 kcal/mol; ΔE 7.1 ± 0.6 kcal/mol
- C[C@@H]1CCO[C@@]1(N)O: barrier 108.9 ± 0.6 kcal/mol; ΔE -6.5 ± 0.6 kcal/mol


From C/C(N)=C(\C)C(=S)CNCS
- CC1=C([S-])C[NH+](CS)C1(C)N: barrier 28.7 ± 0.8 kcal/mol; ΔE 17.8 ± 0.8 kcal/mol  (ring closure (ring of 5))
- C/C(N)=C(\C)C(=S)C[NH2+]C[S-]: barrier 41.6 ± 0.8 kcal/mol; ΔE 27.9 ± 0.8 kcal/mol  ([1,3] hydrogen shift)
- C=NCC(=S)/C(C)=C(/C)N.S: barrier 55.1 ± 0.8 kcal/mol; ΔE 17.8 ± 0.8 kcal/mol  (loss of hydrogen sulfide)


From CC=C=S.OC#CCCS
- C/C=C(\S)C(=C=O)CCS: barrier 10.2 ± 0.7 kcal/mol; ΔE -57.3 ± 0.7 kcal/mol  (addition)
- CCC(=S)C(=C=O)CCS: barrier 18.6 ± 0.7 kcal/mol; ΔE -65.8 ± 0.7 kcal/mol  (addition)


From C[C@@H](CN)[C@@H](O)Cl
- CC(C=O)C[NH3+].[Cl-]: barrier 14.8 ± 0.5 kcal/mol; ΔE 6.4 ± 0.5 kcal/mol  (loss of chloride)
- CC(C=O)CN.Cl: barrier 37.3 ± 0.5 kcal/mol; ΔE 14.6 ± 0.5 kcal/mol  (loss of hydrogen chloride)
- C/C(=C\O)CN.Cl: barrier 44.2 ± 0.5 kcal/mol; ΔE 22.3 ± 0.5 kcal/mol  (loss of hydrogen chloride)
- C=C(C)C(O)Cl.N: barrier 75.4 ± 0.5 kcal/mol; ΔE 18.1 ± 0.5 kcal/mol  (loss of ammonia)
- C/C(=C/Cl)CN.O: barrier 79.6 ± 0.5 kcal/mol; ΔE 19.3 ± 0.5 kcal/mol  (loss of water)


From C[SiH2]N1C=C(N)BC1
- C/[SiH]=[N+]1/C=C(N)[BH2-]C1: barrier 50.6 ± 0.6 kcal/mol; ΔE 39.5 ± 2.1 kcal/mol  ([1,4] hydrogen shift)
- C/[SiH]=[N+]1\C[BH-]=C(N)C1: barrier 66.2 ± 0.6 kcal/mol; ΔE 50.0 ± 2.1 kcal/mol  ([1,3] hydrogen shift)
- C[SiH2]N1C=C(N)B1C: barrier 79.6 ± 0.6 kcal/mol; ΔE 4.5 ± 0.6 kcal/mol
- C[SiH2][N+]1=CC(=N)[BH2-]C1: barrier 83.5 ± 2.1 kcal/mol; ΔE 26.7 ± 0.6 kcal/mol
- C[SiH2]N1CBC(=N)C1: barrier 86.4 ± 0.6 kcal/mol; ΔE 20.8 ± 0.6 kcal/mol  ([1,3] hydrogen shift)
- C[SiH2][NH+]1[C-]=C(N)BC1: barrier 86.5 ± 0.6 kcal/mol; ΔE 57.1 ± 0.6 kcal/mol  ([1,2] hydrogen shift)
- C[SiH3].NC1=CN=CB1: barrier 87.0 ± 2.1 kcal/mol; ΔE 63.2 ± 2.1 kcal/mol